Calculated relative energies of isomers, kJ/mol (gas phase, electronic energies; best shapes found)

C=C1C(=O)CC1N(S)C(C)C < C=CC(C=C=O)N(S)C(C)C < C=C1C(O)=CC1N(S)C(C)C < C=C=C(O)/C=C/N(S)C(C)C < CC(C)N(S)[C@@H]1[C@H]2C(=O)[C@@]21C
0, 20 ± 3, 51 ± 3, 73 ± 3, 106 ± 3

CCC(=N)C1=C(C)CC(Cl)P1 < C=C1CC(Cl)P/C1=C(/N)CC < CCC(=N)[C@@]12C[C@@H]1C[C@H](Cl)P2 < C=C1CC=[PH](Cl)/C1=C(/N)CC < CC[C@@]1(N)CC2=C1P[C@H](Cl)C2
0, 5 ± 3, 39 ± 3, 57 ± 3, 94 ± 3

CN1SSSC1NN < CN(/C=[NH+]/N)SS[S-] < CN(C=S)SSNN < CN(CN=[NH2+])SS[S-]
0, 23 ± 2, 37 ± 2, 128 ± 9

C=C(O)C(=S)C(C)S < C=C(O)[C@@]1(S)S[C@H]1C < C=C(O)C(=[SH+])C(C)[S-]
0, 21 ± 2, 180 ± 9

O=C1SNC1=S < O=C1SN=C1S < N=C1SOC1=S < O=C=C([S-])[NH+]=S
0, 26 ± 2, 67 ± 2, 91 ± 9

CCC1(F)CCCNC1 < CC[C@@]1(F)CNC[C@@H]1C < C=NCC(F)(CC)CC < C=[NH+][CH-]C(F)(CC)CC
0, 19 ± 3, 72 ± 3, 199 ± 3

CC(=O)C(C)CC=N < C[C@]12CCN1[C@@]2(C)O < C[C@@H]1CCN2O[C@@]12C < C=C1C(C)CCN1O
0, 143 ± 2, 154 ± 2, 161 ± 2

C/C=C(/C)C#CSC < C=CC(C)=C=CSC < C=C/C(C)=C/[C]SC < C=[S+]/[C-]=C/C(C)=C\C
0, 2 ± 2, 118 ± 2, 158 ± 2

CC1=NCC(C)N1O < C[C@@H]1CN[C@@]2(C)ON12 < CC/C=N\C(C)=N\O
0, 41 ± 2, 44 ± 2

CC1=C(C)/C(=N\S)COC1 < C=C(C)/C(C)=C(\CO)N=S < C=C(C)/C(C)=C1\CO[SH+][N-]1 < CC(C)=C(C)C1=CON1S < C=C(C)/C(C)=C1\CON1S
0, 93 ± 9, 152 ± 3, 236 ± 3, 245 ± 3